Ring closure (ring of 6), calculated reaction energy (electronic energies, gas phase; closed-shell steps only)

(reaction energy; kcal/mol)
CC=C=CSC(C)SN | C/C=C1/[CH-]SC(C)S[NH2+]1 | 29.2 ± 0.6
C=N/C(=C\C(N)=C/Br)C(C)C | CC(C)C1=C/C(=C\Br)[NH2+]C[N-]1 | 16.0 ± 0.8
CC=C=CSC(C)SN | C/C=C1\[CH-]SC(C)S[NH2+]1 | 26.7 ± 0.6
C=C=C(N)C#C/N=N/C | C=C1C(N)=C=C=NN1C | 1.7 ± 0.6
C=C/C(CC)=N\C#CN=C | C=NC1=C=NC(CC)=CC1 | -0.5 ± 0.7
C/C=C\SC(=S)N=O | CC1C=[S+]C([S-])=NO1 | 3.5 ± 2.1
C=C/C(CC)=N\C#CN=C | C=CC1(CC)CN=C=C=N1 | 45.9 ± 0.7